Computed reactions, easiest found (electronic energies, gas phase; products apart; closed-shell steps only; from a machine-learned potential)

Start: ClCB1CC[SiH2]O1
1. C=C[SiH2]OBCCl; activation energy 265 ± 2 kJ/mol   ΔE = 109 ± 2 kJ/mol
2. ClCBO[SiH]1CC1; activation energy 265 ± 2 kJ/mol   ΔE = 152 ± 2 kJ/mol
3. Cl[SiH2]OB1CCC1; activation energy 271 ± 2 kJ/mol   ΔE = -42 ± 2 kJ/mol
4. CC[SiH2]OB=CCl; activation energy 310 ± 2 kJ/mol   ΔE = 198 ± 2 kJ/mol
5. ClB1CCC[SiH2]O1; activation energy 332 ± 2 kJ/mol   ΔE = -136 ± 2 kJ/mol
6. OB(CCl)CC=[SiH2]; activation energy 408 ± 2 kJ/mol   ΔE = 263 ± 2 kJ/mol
7. CB1CC[SiH](Cl)O1; activation energy 410 ± 2 kJ/mol   ΔE = -183 ± 2 kJ/mol

Start: CSC(=S)C(C)(S)Cl
1. CS[C@]1(S)S[C@]1(C)Cl; activation energy 131 ± 2 kJ/mol   ΔE = 36 ± 2 kJ/mol
2. C[SH+]C1([S-])SC1(C)Cl; activation energy 165 ± 2 kJ/mol   ΔE = 161 ± 2 kJ/mol
3. CSC(=S)C(C)=S.Cl; activation energy 179 ± 2 kJ/mol   ΔE = 44 ± 2 kJ/mol  (loss of hydrogen chloride)
4. C=C(S)C(=S)SC.Cl; activation energy 182 ± 3 kJ/mol   ΔE = 60 ± 2 kJ/mol  (loss of hydrogen chloride)
5. CSC(C)(Cl)C(=S)S; activation energy 348 ± 9 kJ/mol   ΔE = 12 ± 2 kJ/mol

Start: CC(C)=C(Br)C#COC=O
1. CC(C)=C(Br)C#CO.[C-]#[O+]; activation energy 220 ± 3 kJ/mol   ΔE = 20 ± 3 kJ/mol  (loss of carbon monoxide)
2. CC(C)(C=O)C(Br)=C=C=O; activation energy 259 ± 3 kJ/mol   ΔE = -47 ± 3 kJ/mol  ([1,5] shift of a group)
3. C=C(C)C(Br)=C=COC=O; activation energy 291 ± 3 kJ/mol   ΔE = -37 ± 3 kJ/mol  ([1,5] hydrogen shift)